[3+2] cycloaddition: 6 computed examples (electronic energies, gas phase; relative to separate molecules; machine-learned potential, ±0.6 kcal/mol)

(reaction energy; kcal/mol)
C#[N+][O-].O/C=C/CCl → O[C@@H]1ON=C[C@H]1CCl: -49
C#C/C=C\CCl.CN=[N+]=[N-] → C#C[C@@H]1[C@H](CCl)N=NN1C: -25
C=[O+][O-].N/C=C\CCl → N[C@@H]1OOC[C@@H]1CCl: -65
C=CCCl.CN=[N+]=[N-] → CN1N=NCC1CCl: -29
ClC/C=C\C1CO1.O=[O+][O-] → ClC[C@@H]1OOO[C@@H]1[C@H]1CO1: -57
CN=[N+]=[N-].ClC/C=C\c1cccs1 → CN1N=N[C@@]2(/C=C\CCl)SC=C[C@@H]12: -5